Computed reactions and their energies (gas phase, electronic energies; products apart; closed-shell steps only)

C=C1O[C@@H](C)C[C@H]1C

| product | reaction energy (kcal/mol) |
|---|---|
| C=CCC(C)C(C)=O | 2.8 ± 0.3 |

* * *

F[C@@]12NN1C[C@@H]2Cl

| product | reaction energy (kcal/mol) |
|---|---|
| CC(Cl)C1(F)N=N1 | -16.3 ± 0.5 |
| N[C@]1(F)N=C[C@@H]1Cl | -35.4 ± 0.5 |

* * *

NC1SSCOC1=O

| product | reaction energy (kcal/mol) |
|---|---|
| C=O.NC=S=S.[C-]#[O+] | 31.6 ± 0.6 |
| O[C@@]12N[C@@H]1SSCO2 | 28.9 ± 0.6 |
| NC1=C(O)OCSS1 | 12.2 ± 0.6 |
| NC(=C=O)SSCO | 23.1 ± 0.6 |

* * *

CNS[C@@H](C=O)[C@H](C)CCN

| product | reaction energy (kcal/mol) |
|---|---|
| CNS/C(=C/O)C(C)CCN | 5.2 ± 0.8 |
| C[C@H](CCN)[C@H]1SNC[C@@H]1O | -7.8 ± 0.8 |
| CNSCC(C)CCNC=O | -14.6 ± 0.8 |
| C/C=C(\C=O)SNC.CCN | 20.1 ± 0.8 |
| C=CN.CCC(C=O)SNC | 16.4 ± 0.8 |

* * *

N#CC(=C=N)/C(O)=C\S

| product | reaction energy (kcal/mol) |
|---|---|
| N#C/C(C=N)=C(\O)C=S | -15.9 ± 0.6 |
| N=C=C1C(=N)SC=C1O | -10.5 ± 0.6 |
| N=C=C(C#[NH+])/C([O-])=C\S | 48.6 ± 0.6 |

* * *

FCC1CC=N1

| product | reaction energy (kcal/mol) |
|---|---|
| C=C/N=C/CF | -5.3 ± 0.4 |
| C#N.C=CCF | 1.6 ± 0.4 |
| C=C1CC=N1.F | 11.7 ± 0.4 |
| FC1CC=NC1 | -26.0 ± 0.4 |
| [C-]#[N+]C(C)CF | -8.6 ± 0.4 |

* * *

C=C[C@@]1(C)O[C@@H]1CC

| product | reaction energy (kcal/mol) |
|---|---|
| C/C=C(/C)C(=O)CC | -24.2 ± 0.3 |

* * *

COCOC(=[OH+])/C=C\CCl

| product | reaction energy (kcal/mol) |
|---|---|
| COCO/C([OH2+])=C/C=C/Cl | 44.8 ± 0.7 |